Calculated start, saddle point and product (gas phase, electronic energies; machine-learned potential, ±0.6 kcal/mol)

C=CCO/C=C/C(=O)O → C=CCC(C=O)C(=O)O ([3,3] sigmatropic shift)

Reactant (Å):
C 1.0 0.5 0.5
C 1.3 0.2 -0.8
O 0.4 0.1 -1.8
C -1.0 0.2 -1.5
C -1.5 -1.0 -0.8
C -2.3 -1.0 0.3
C 2.1 0.7 1.4
O 3.3 0.6 1.1
O 1.7 1.0 2.6
H 0.0 0.6 0.9
H 2.3 0.1 -1.1
H -1.4 0.3 -2.5
H -1.2 1.1 -1.0
H -1.3 -2.0 -1.3
H -2.7 -1.8 0.7
H -2.5 -0.0 0.7
H 2.5 1.1 3.2

Transition state (Å), 36 kcal/mol above it:
C -0.7 0.6 -0.6
C 0.0 -0.3 -1.4
O 1.3 -0.1 -1.6
C 2.3 -0.2 0.1
C 1.4 -0.7 1.0
C 0.4 0.0 1.4
C -2.1 0.3 -0.4
O -2.7 -0.8 -0.7
O -2.8 1.3 0.2
H -0.4 1.6 -0.4
H -0.4 -1.2 -1.8
H 3.1 -0.8 -0.3
H 2.5 0.9 0.1
H 1.3 -1.8 1.0
H 0.5 1.1 1.5
H -0.5 -0.4 2.0
H -3.7 1.0 0.3

Product (Å), at -11 kcal/mol:
C -0.6 0.3 -0.6
C -0.6 -0.8 -1.6
O 0.2 -0.8 -2.6
C 2.6 0.2 1.1
C 1.6 -0.5 0.4
C 0.2 -0.3 0.7
C -2.0 0.6 -0.2
O -2.9 -0.3 -0.0
O -2.2 1.9 0.0
H -0.1 1.1 -1.0
H -1.3 -1.6 -1.5
H 3.6 -0.0 0.9
H 2.3 0.9 1.9
H 1.9 -1.2 -0.4
H 0.0 0.5 1.5
H -0.3 -1.2 1.0
H -3.1 2.0 0.3

Bond lengths, start to saddle to product (Å; atoms in order): O3–C4 1.43, 2.00, 4.48; C1–C6 3.62, 2.37, 1.55


CCC(N)(S)/C=C(\C)O → CCC([NH3+])([S-])/C=C(\C)O ([1,3] hydrogen shift)

Reactant (Å):
C 1.5 -1.4 -1.8
C 0.0 -1.3 -1.6
C -0.3 -0.6 -0.2
N -1.8 -0.6 -0.1
S 0.3 -1.5 1.2
C 0.3 0.8 -0.2
C 0.2 1.7 0.8
C -0.5 1.6 2.1
O 0.8 3.0 0.5
H 2.0 -2.1 -1.1
H 2.1 -0.5 -1.8
H 1.6 -1.9 -2.8
H -0.5 -2.2 -1.6
H -0.4 -0.7 -2.4
H -2.2 -0.1 -0.9
H -2.1 -0.2 0.7
H -0.4 -2.6 1.0
H 0.8 1.1 -1.1
H -1.3 2.3 2.1
H 0.2 1.9 2.9
H -0.9 0.6 2.3
H 0.6 3.5 1.3

Transition state (Å), 29 kcal/mol above it:
C 1.6 -1.3 -1.9
C 0.1 -1.2 -1.6
C -0.2 -0.6 -0.3
N -1.7 -0.7 -0.1
S 0.2 -1.7 1.1
C 0.2 0.8 -0.2
C 0.2 1.7 0.9
C -0.3 1.4 2.3
O 0.6 3.0 0.6
H 2.0 -1.9 -1.1
H 2.1 -0.3 -1.8
H 1.8 -1.7 -2.9
H -0.4 -2.1 -1.7
H -0.3 -0.5 -2.4
H -2.2 -1.0 -0.9
H -2.2 0.1 0.3
H -1.4 -1.6 0.8
H 0.5 1.3 -1.1
H -1.1 2.0 2.5
H 0.5 1.6 2.9
H -0.5 0.3 2.4
H 0.6 3.4 1.5

Product (Å), at +17 kcal/mol:
C 1.6 -1.2 -1.3
C 0.1 -1.3 -1.4
C -0.6 -0.6 -0.2
N -2.1 -0.7 -0.5
S -0.4 -1.6 1.3
C -0.3 0.8 -0.2
C 0.2 1.7 0.8
C 0.7 1.3 2.1
O 0.3 3.0 0.4
H 1.9 -1.8 -0.4
H 2.0 -0.2 -1.3
H 2.0 -1.7 -2.2
H -0.3 -2.3 -1.5
H -0.3 -0.7 -2.3
H -2.4 -0.3 -1.3
H -2.6 -0.4 0.3
H -2.3 -1.7 -0.5
H -0.6 1.3 -1.1
H 0.2 1.9 2.9
H 1.8 1.7 2.2
H 0.6 0.3 2.3
H 0.7 3.5 1.1

Bond lengths, start to saddle to product (Å; atoms in order): S5–H17 1.34, 1.67, 2.61; N4–H17 2.66, 1.27, 1.02


C=C([SiH3])CO/C=C\SC → C=C([SiH3])CC(C=O)SC ([3,3] sigmatropic shift)

Reactant (Å):
C 2.1 -1.9 1.7
C 1.2 -1.7 0.8
C 1.5 -1.4 -0.6
O 0.6 -0.5 -1.2
C 0.8 0.8 -0.7
C -0.1 1.7 -0.8
Si -0.6 -1.9 1.3
S -1.6 1.4 -1.6
C -2.5 2.9 -1.1
H 3.2 -1.7 1.5
H 1.9 -2.1 2.8
H 1.4 -2.3 -1.2
H 2.5 -1.1 -0.7
H 1.8 1.0 -0.2
H 0.1 2.7 -0.5
H -0.7 -2.4 2.7
H -1.4 -0.6 1.1
H -1.3 -2.9 0.4
H -2.7 2.9 0.0
H -3.5 2.9 -1.5
H -2.0 3.8 -1.4

Transition state (Å), 31 kcal/mol above it:
C 1.1 -0.9 1.2
C 0.6 -1.6 0.1
C 1.3 -1.4 -1.1
O 0.9 0.4 -1.6
C 1.2 1.1 -0.6
C 0.5 1.2 0.6
Si -1.1 -2.3 0.1
S -1.2 1.0 0.7
C -1.8 2.6 0.0
H 2.1 -0.6 1.3
H 0.6 -0.9 2.1
H 1.0 -1.9 -2.0
H 2.4 -1.2 -1.1
H 2.3 1.4 -0.6
H 1.0 1.9 1.4
H -1.8 -2.0 1.4
H -1.9 -1.9 -1.1
H -1.0 -3.8 -0.0
H -1.4 3.4 0.6
H -2.9 2.5 0.1
H -1.4 2.6 -1.0

Product (Å), at -14 kcal/mol:
C 1.0 -0.3 1.0
C 0.8 -1.5 0.2
C 1.8 -2.2 -0.3
O 0.0 1.3 -1.9
C 0.8 1.2 -0.9
C 0.4 1.0 0.5
Si -0.9 -2.2 -0.3
S -1.4 1.0 0.9
C -1.8 2.6 0.2
H 2.1 -0.2 1.1
H 0.6 -0.5 2.0
H 1.7 -3.1 -0.9
H 2.8 -1.9 -0.1
H 1.9 1.2 -1.1
H 0.9 1.8 1.1
H -1.8 -2.2 0.9
H -1.6 -1.4 -1.3
H -0.7 -3.6 -0.8
H -1.3 3.4 0.7
H -2.9 2.7 0.5
H -1.7 2.6 -0.9

Bond lengths, start to saddle to product (Å; atoms in order): C3–O4 1.43, 1.91, 4.21; C1–C6 4.93, 2.27, 1.54